Calculated reactions (electronic energies, gas phase; relative to separate molecules; closed-shell steps only)

Start: CC(CS)SC(C)(C)OCS
* C=S.CC(CS)SC(C)(C)O, activation energy 173 ± 3 kJ/mol
* C=C(C)SC(C)CS.OCS, activation energy 262 ± 3 kJ/mol
* C=C(C)SC(C)(C)OCS.S, activation energy 303 ± 3 kJ/mol  (loss of hydrogen sulfide)
* C=[SH+].CC(C)=O.CC([S-])CS, activation energy 313 ± 9 kJ/mol
* C=O.CC(C)=[S+]C(C)CS.[SH-], activation energy 343 ± 9 kJ/mol


Start: C=CC(=S)C(CO)SN
* C=C/C(S)=C\SN.C=O, activation energy 169 ± 3 kJ/mol  (loss of formaldehyde)
* C=C[C@@]1(S)OC[C@@H]1SN, activation energy 196 ± 3 kJ/mol
* C=C/C(S)=C/SN.C=O, activation energy 207 ± 3 kJ/mol  (loss of formaldehyde)
* NSC1COCCC1=S, activation energy 222 ± 3 kJ/mol
* C=C/C(S)=C(/CO)SN, activation energy 223 ± 3 kJ/mol
* C=C=C(S)C(CO)SN, activation energy 260 ± 3 kJ/mol  ([1,3] hydrogen shift)
* C[C@@H]1OC[C@@H](SN)C1=S, activation energy 263 ± 3 kJ/mol
* C=C[C@@H]1SOC[C@@H]1SN, activation energy 322 ± 3 kJ/mol
* C=CC(=S)CSN.C=O, activation energy 405 ± 3 kJ/mol  (loss of formaldehyde)


Start: CC(=O)C(/C=C/N)SS
* CC12OC(N)CC1S2=S, activation energy 106 ± 3 kJ/mol
* CC([O-])/C(=C\C=[NH2+])SS, activation energy 230 ± 3 kJ/mol  ([1,2] hydrogen shift)
* C=C1O[C@@H](N)C[C@@H]1SS, activation energy 266 ± 3 kJ/mol
* C/C(O)=C(/C=C/N)SS, activation energy 267 ± 3 kJ/mol  ([1,3] hydrogen shift)


Start: C/C(=C\CO)CC(C)F
* C/C=C/C(C)=C/CO.F, activation energy 247 ± 3 kJ/mol  (loss of hydrogen fluoride)
* C/C=C\C(C)=C\CO.F, activation energy 258 ± 3 kJ/mol  (loss of hydrogen fluoride)
* C=CC(=C)CC(C)F.O, activation energy 270 ± 3 kJ/mol  (loss of water)
* C[C@@H](F)C[C@H](C)[C@H]1CO1, activation energy 309 ± 3 kJ/mol
* C[C@H](C[C@@H](C)F)[C@@H]1CO1, activation energy 311 ± 3 kJ/mol
* C=C=C(C)CC(C)F.O, activation energy 335 ± 3 kJ/mol  (loss of water)
* C=C/C(C)=C\C(C)F.O, activation energy 339 ± 3 kJ/mol  (loss of water)


Start: C=CCCC(=O)SC.O=[O+][O-]
* CSC(=O)CCC1COOO1, activation energy 11 ± 3 kJ/mol  ([3+2] cycloaddition)
* C=CCCC(=O)[S+]=C.[O-]OO, activation energy 96 ± 9 kJ/mol  (hydrogen transfer between molecules)
* C=C(CCC(=O)SC)OOO, activation energy 123 ± 9 kJ/mol  (addition)


Start: C=NC/C=N/O.CN/C=C\S
* C=NC[C@@H](N=O)[C@H](CS)NC, activation energy 130 ± 3 kJ/mol  (addition)


Start: CCC(C)(O)SSS
* CCC(C)=O.SSS, activation energy 195 ± 2 kJ/mol
* C/C=C(\C)O.SSS, activation energy 227 ± 2 kJ/mol
* C/C=C(\C)SSS.O, activation energy 297 ± 2 kJ/mol  (loss of water)
* C=C(CC)SSS.O, activation energy 300 ± 2 kJ/mol  (loss of water)


Start: CSC(=O)COC(F)(F)F.P
* CSC(O)(P)COC(F)(F)F, activation energy 220 ± 3 kJ/mol  (addition)
* CSP.O=CCOC(F)(F)F, activation energy 265 ± 3 kJ/mol
* CSC(COC(F)(F)F)OP, activation energy 278 ± 3 kJ/mol  (addition)


Start: CSC(=O)CCC(C)=O.N
* CSC(=O)CCC(C)(N)O, activation energy 129 ± 3 kJ/mol  (addition)
* CSC(N)(O)CCC(C)=O, activation energy 172 ± 3 kJ/mol  (addition)
* CCC(C)=O.CSC(N)=O, activation energy 338 ± 3 kJ/mol


Start: C/C(C(=O)Cl)=C(/N)O
* C/C(C(=N)O)=C(/O)Cl, activation energy 57 ± 2 kJ/mol  ([1,5] hydrogen shift)
* CC(=C=O)C(=N)O.Cl, activation energy 107 ± 2 kJ/mol  (loss of hydrogen chloride)
* C/C(C(=O)Cl)=C(/[NH3+])[O-], activation energy 176 ± 2 kJ/mol  ([1,3] hydrogen shift)
* C/C(C(N)=O)=C(\O)Cl, activation energy 298 ± 3 kJ/mol  ([1,5] hydrogen shift)


Start: CP(C)C.CSC(=O)CP(C)C
* CP(C)CC=O.CSCP(C)C, activation energy 407 ± 9 kJ/mol


Start: C/C([O-])=C/C(=O)CBr
* CC(=O)C1CC1=O.[Br-], activation energy 131 ± 2 kJ/mol  (loss of bromide)
* CC(=O)C/C([O-])=C/Br, activation energy 259 ± 2 kJ/mol  ([1,3] hydrogen shift)
* CC([O-])=C=C(O)CBr, activation energy 276 ± 2 kJ/mol  ([1,3] hydrogen shift)
* C=C([O-])CC(=O)CBr, activation energy 293 ± 2 kJ/mol  ([1,3] hydrogen shift)